Easiest reactions found, calculated (gas phase, electronic energies; reactants and products apart)

reaction, barrier, reaction energy (kcal/mol)
C[C@@]1(F)C[Si@H]1C[C@H](N)Cl>>C[C@@]1(F)C[Si@H]1CC=N.Cl  28 ± 1  18 ± 1
C[C@@]1(F)C[Si@H]1C[C@H](N)Cl>>C[C@@]1(F)C[Si@H]1/C=C/N.Cl  30 ± 1  15 ± 1
CC(F)OC(=S)C(=O)O>>C[C@@H](F)O[C@@]1(S)OC1=O  32 ± 1  31 ± 1
CC(F)OC(=S)C(=O)O>>C=CF.O=C(O)C(=O)S  47 ± 1  19 ± 1
CC(F)OC(=S)C(=O)O>>CC=O.O=C(O)C(F)=S  64 ± 1  20 ± 1
CC(F)OC(=S)C(=O)O>>C=COC(=S)C(=O)O.F  65 ± 1  20 ± 1
CC(F)OC(=S)C(=O)O>>CC(=O)F.O=C(O)C=S  66 ± 1  2 ± 1
CC(F)OC(=S)C(=O)O>>CC(=O)F.OC(O)=C=S  82 ± 1  39 ± 1
C/C=C\C=O.OO>>C/C=C\C(O)OO  34 ± 1  -13 ± 1
C=C/C=C\c1ccncc1>>C1=CC(c2ccncc2)C1  48 ± 1  12 ± 1
C=C/C=C\c1ccncc1>>C1=CCC2C=NC=CC2=C1  56 ± 2  7 ± 1
C=C/C=C\c1ccncc1>>C=C=C/C=C1/C=CN=CC1  58 ± 1  40 ± 1